Isomers by computed energy, kcal/mol (gas phase, electronic energies; best shapes found; from a machine-learned potential, ±0.5 kcal/mol)

CC/C=C(/Cl)C=S  0
C=C(C)C(Cl)C=S  2
S=CC(Cl)C1CC1  9
S/C=C(/Cl)C1CC1  9
Cl[C@H]1S[C@H]1C1CC1  9
S[C@H]1[C@H](Cl)[C@@H]2C[C@H]12  13